Calculated reactions, lowest barriers found (gas phase, no zero-point energy; products apart; from a machine-learned potential)

reaction, reaction energy, barrier (kcal/mol)
C=CC(C)(CC)PCC -> CCP1[C@H](C)[C@@]1(C)CC | -4.8 ± 0.6 | 53.8 ± 0.6
C=CC(C)(CC)PCC -> CCP1CCC1(C)CC | -6.6 ± 0.6 | 59.8 ± 2.1
C=CC(C)(CC)PCC -> C=C.C=CC(C)(P)CC | 29.1 ± 0.6 | 73.8 ± 0.6
C=CC(C)(CC)PCC -> C/C=C(\C)PCC.C=C | 23.1 ± 0.6 | 78.8 ± 0.6
C=CC(C)(CC)PCC -> C.C=CC(C)(CC)P=C | 20.5 ± 0.6 | 89.9 ± 2.1